Calculated relative energies of isomers, kcal/mol (gas phase, no zero-point energy; best shapes found)

Oc1ccoc1C=S  0.0
OC1=CCOC1=C=S  36.2 ± 0.6
C=C/C(O)=C(\[O-])C#[S+]  57.2 ± 2.1
O=C=CCOC#CS  63.7 ± 0.6

C=C(C#C[SiH2]N=O)C=N  0.0
CC(=C=N)C#C[SiH2]N=O  5.3 ± 2.1
NC1=C(C#C/[SiH]=N\O)C1  27.1 ± 2.1
NC1=C(C#C[SiH2]N=O)C1  27.4 ± 2.1
N=C1CC1=C=C[SiH2]N=O  32.1 ± 2.1
NC1=CC1=C=C[SiH2]N=O  39.6 ± 2.1
O=N[SiH2]C#C[C@@]12C[C@@H]1N2  44.2 ± 2.1

CN(C)C(=O)O  0.0
C=NC(C)(O)O  23.5 ± 0.4
CC(=O)N(C)O  43.0 ± 0.4
CNOC(C)=O  43.2 ± 0.4
C/C(O)=[N+](\C)[O-]  53.4 ± 0.4
CN1OC1(C)O  63.5 ± 0.4
C=C(O)N(C)O  66.8 ± 0.4

CCc1ncco1  0.0
C1=NC2(CC2)OC1  33.7 ± 0.5
O=CCN=C1CC1  50.5 ± 0.5
OC/C=N\C1=CC1  75.3 ± 0.5

N=C/C=C/CF  0.0
FCC1[C]NC1  45.0 ± 0.4
FC[C@@H]1[C@H]2N[C@@H]12  46.4 ± 0.4

CC[C@@H](O)[C@@H](C)C=O  0.0
CC[C@@H](O)[C@H](C)C=O  1.3 ± 0.3
CCC(O)/C(C)=C\O  5.9 ± 0.3
CC[C@@H]1O[C@@]1(C)CO  18.3 ± 0.3

C[C@H]1C[C@@](C)(F)C(=O)[C@H](S)O1  0.0
CC[C@@H]1O[C@@H](S)C(=O)[C@]1(C)F  1.0 ± 0.8
C/C=C\[C@@](C)(F)C(=O)[C@@H](O)S  10.4 ± 0.8
C/C=C\C(C)(F)/C(O)=C(\O)S  19.4 ± 0.8
C=C[C@@H]1[C@@](O)([C@@H](O)S)[C@]1(C)F  32.2 ± 0.8

C=C1CC2=C1CN=C2Br  0.0
C=C1CC2=C(Br)N=CC12  3.5 ± 0.6
CC1=C2C=NC(Br)=C2C1  5.0 ± 0.6
CC1=CC2=C1CN=C2Br  31.5 ± 0.7

C[C@H](N)[C@](C)(N)C(=O)O  0.0
C=CC(C)(N)C(N)(O)O  17.0 ± 0.6
C[C@@H]1NC(O)(O)[C@@]1(C)N  20.0 ± 0.6
C[C-]1NC(O)(O)C1(C)[NH3+]  92.3 ± 0.6

C[C@@H]1NC[C@@H](F)C1=O  0.0
C[C@@H]1NC[C@H](F)C1=O  0.1 ± 0.6
OC1=CCNCC1F  4.9 ± 0.6
C=CC(=O)C(F)CN  9.3 ± 0.6
C=C=C(O)C(F)CN  31.2 ± 0.6